Loss of hydrogen fluoride: 16 computed examples (gas phase, no zero-point energy; closed-shell steps only; from a machine-learned potential, ±3 kJ/mol)

(barrier; kJ/mol)
- CNN(C)CC(C)(F)OC → C=C(CN(C)NC)OC.F: 202
- CCSC(F)(CN)CN → CCS/C(=C\N)CN.F: 208
- C/N=C(\C)C(C)(F)CCBr → C=C(CCBr)/C(C)=N/C.F: 246
- C=C(F)NCC=N → C=C=NCC=N.F: 252
- BC1=CCC[C@H](F)[C@@]1(F)Cl → BC1=C(Cl)C(F)CC=C1.F: 252
- C=C=C=NCCF → C=C=C=NC=C.F: 259
- C[SiH2][C@H](C)C[C@@](C)(F)C#N → C=C(C#N)CC(C)[SiH2]C.F: 265
- CC(F)(CO)C(=N)CCl → C=C(CO)C(=N)CCl.F: 268
- CC(Br)CCP(C)F → C/P=C/CC(C)Br.F: 270
- C=C=CC(N)C(=O)F → C=C=CC(N)=C=O.F: 273
- CC(Br)CCP(C)F → C=PCCC(C)Br.F: 274
- C=C1C[C@](F)(Br)C[C@@H]1C → C=C1CC(Br)=CC1C.F: 278
- C=CNN(C)CC(F)Cl → C=CNN(C)/C=C/Cl.F: 293
- NC1=CCNC(F)=N1 → F.NC1=CCN=C=N1: 302
- C[C@H]1OC(Cl)(Cl)[C@@]1(F)Br → CC1=C(Br)C(Cl)(Cl)O1.F: 330
- C[C@H]1[C@H](N)[C@H]1F → CC1C=C1N.F: 340